Calculated reactions, lowest barriers found (gas phase, electronic energies; products apart, ions in contact; closed-shell steps only; machine-learned potential)

Start: NCOC1(/N=C\F)CS1
  NCSCC(=O)/N=C\F   activation energy 32.0 ± 0.6 kcal/mol, reaction energy -18.2 ± 0.6 kcal/mol
  C=O.NC(F)/N=C1/CS1   activation energy 41.4 ± 0.6 kcal/mol, reaction energy +15.5 ± 0.6 kcal/mol  (loss of formaldehyde)
  FC/N=C1/CS1.NC=O   activation energy 51.7 ± 0.6 kcal/mol, reaction energy -0.3 ± 0.6 kcal/mol
Start: COC[O+]1CC1P(C)C
  C[O+]1COC(P(C)C)C1   activation energy 25.0 ± 0.6 kcal/mol, reaction energy -17.4 ± 0.6 kcal/mol  ([1,3] shift of a group)
  C=O.CP(C)C1CO1.[CH3+]   activation energy 68.5 ± 2.1 kcal/mol, reaction energy +63.0 ± 2.1 kcal/mol
Start: CC#CC(C)(F)C#CC
  C=C=C1/C(=C/C)C1(C)F   activation energy 51.9 ± 0.6 kcal/mol, reaction energy +11.8 ± 0.7 kcal/mol
  C=C(C#CC)C#CC.F   activation energy 57.0 ± 0.6 kcal/mol, reaction energy +7.4 ± 0.6 kcal/mol  (loss of hydrogen fluoride)
  CC#CC(C)=C=C(C)F   activation energy 58.4 ± 0.6 kcal/mol, reaction energy -3.2 ± 0.6 kcal/mol  ([1,3] shift of a group)
  C=C=C=C(C)C#CC.F   activation energy 65.2 ± 0.6 kcal/mol, reaction energy +15.7 ± 0.6 kcal/mol  (loss of hydrogen fluoride)
  CC#CC1(C)C(C)=C1F   activation energy 67.6 ± 2.1 kcal/mol, reaction energy +19.7 ± 0.6 kcal/mol
Start: CC1CNCC([SiH2][SiH3])=N1
  C=C(/N=C/C)[SiH2][SiH3].C=N   activation energy 59.1 ± 0.6 kcal/mol, reaction energy +33.6 ± 0.6 kcal/mol  (retro-[4+2] cycloaddition)
  C=CCNCC(=N)[SiH2][SiH3]   activation energy 67.3 ± 0.7 kcal/mol, reaction energy +19.6 ± 0.6 kcal/mol
  CC1=N[C-]([SiH2][SiH3])C[NH2+]C1   activation energy 68.5 ± 0.7 kcal/mol, reaction energy +46.7 ± 0.6 kcal/mol  (hydrogen shift)
  C=NCC(/N=C/C)[SiH2][SiH3]   activation energy 70.4 ± 0.7 kcal/mol, reaction energy +15.4 ± 0.6 kcal/mol
  [C-]#[N+]C(C)CN=C.[SiH3][SiH3]   activation energy 94.5 ± 0.7 kcal/mol, reaction energy +42.2 ± 0.6 kcal/mol
  C=NC/C(=N\CC)[SiH2][SiH3]   activation energy 112.2 ± 0.7 kcal/mol, reaction energy +20.4 ± 0.6 kcal/mol
Start: C#CC[C@](F)(N=C)[C@H]1CN1C
  C=C=CC/N=C(\F)C1CN1C   activation energy 30.9 ± 0.8 kcal/mol, reaction energy -4.3 ± 0.8 kcal/mol  ([3,3] sigmatropic shift)
  C#C/C=C(/N=C)C1CN1C.F   activation energy 46.9 ± 0.8 kcal/mol, reaction energy +14.8 ± 0.8 kcal/mol  (loss of hydrogen fluoride)
  CN1C[C@@H]1[C@]1(F)C=C=CCN1   activation energy 62.4 ± 0.8 kcal/mol, reaction energy +11.2 ± 0.8 kcal/mol
  C#CCC(F)(CCN=C)N=C   activation energy 72.4 ± 2.1 kcal/mol, reaction energy -13.3 ± 0.8 kcal/mol
  C=C1C=N[C@](F)([C@H]2CN2C)C1   activation energy 72.9 ± 0.8 kcal/mol, reaction energy -37.5 ± 0.8 kcal/mol
  C=C=C.C=N/C(F)=C1\CN1C   activation energy 74.2 ± 0.8 kcal/mol, reaction energy +36.5 ± 0.8 kcal/mol
Start: N[C@H]1[C@H](N)C12CO2
  N=C/C(=C\N)CO   activation energy 22.4 ± 0.5 kcal/mol, reaction energy -47.8 ± 0.5 kcal/mol
  NC1=C(CO)C1N   activation energy 71.9 ± 0.5 kcal/mol, reaction energy -6.8 ± 0.5 kcal/mol